Isomers, calculated energies in kcal/mol (gas phase, electronic energies; best shapes found; ±0.6 kcal/mol)

| isomer | energy |
|---|---|
| CCC1=C(F)NCC1 | 0.0 |
| CCC1(F)CCC1=N | 7.9 |
| CC/C(F)=C1\CCN1 | 21.0 |

---

| isomer | energy |
|---|---|
| CC1=NNCC1=O | 0.0 |
| CC(=O)C(C)=[N+]=[N-] | 8.2 |
| Cc1nnoc1C | 11.8 |
| C=C(O)C(C)=[N+]=[N-] | 26.5 |

---

| isomer | energy |
|---|---|
| CC[C@H]1NNC[C@]1(C)CC | 0.0 |
| C=NN[C@H](CC)[C@@H](C)CC | 9.9 |
| C/C=C(/C)CNNCCC | 19.9 |

---

| isomer | energy |
|---|---|
| CC(=O)/C(C)=C1/CN=CO1 | 0.0 |
| CC(=O)/C(C)=C\C=N/C=O | 9.3 |
| CC(=O)C(C)=C=CNC=O | 11.0 |
| C/C([O-])=C(/C)c1c[nH+]co1 | 29.9 |

---

| isomer | energy |
|---|---|
| C=C1SC1(C)C=C=O | 0.0 |
| CC(=S)C(C)=C=C=O | 2.2 |
| CC1=C(S)CC1=C=O | 2.5 |
| C=C(S)C(C)=C=C=O | 4.4 |

---

| isomer | energy |
|---|---|
| CC1=CC(Cl)CN(C=S)C1=O | 0.0 |
| C=C1C(=O)[C@H]2NC[C@H](Cl)[C@@H]1S2 | 18.2 |
| CC(=C=O)[C@H]1SC=NC[C@@H]1Cl | 27.7 |
| CC(=C=O)/C=C(\Cl)CNC=S | 31.5 |